Calculated reaction path (electronic energies, gas phase; machine-learned potential, ±0.7 kcal/mol)

CC1(S)CCNCC1 → CC1=CCNCC1.S (loss of hydrogen sulfide)

21
reactant, positions in Å
C -1.58 -0.25 -1.60
C -0.59 -0.41 -0.46
S -0.83 -2.15 0.09
C 0.83 -0.17 -0.95
C 1.85 -0.12 0.18
N 1.51 0.84 1.23
C 0.16 0.61 1.75
C -0.91 0.58 0.66
H -2.61 -0.40 -1.26
H -1.38 -0.96 -2.40
H -1.50 0.76 -2.01
H 0.05 -2.17 1.10
H 1.11 -0.93 -1.68
H 0.84 0.80 -1.47
H 2.84 0.14 -0.21
H 1.94 -1.10 0.64
H 1.57 1.78 0.86
H 0.17 -0.33 2.30
H -0.07 1.40 2.47
H -1.89 0.34 1.10
H -0.98 1.57 0.21

21
transition state, 67 kcal/mol above the reactant
C -1.57 0.11 -1.65
C -0.54 0.10 -0.58
S -0.75 -2.67 -0.17
C 0.81 -0.19 -0.91
C 1.90 0.08 0.12
N 1.51 0.93 1.24
C 0.22 0.51 1.78
C -0.91 0.62 0.77
H -2.56 -0.08 -1.26
H -1.33 -0.62 -2.42
H -1.55 1.10 -2.11
H -0.06 -2.66 0.98
H 0.52 -1.37 -0.86
H 1.05 -0.04 -1.96
H 2.76 0.54 -0.37
H 2.24 -0.87 0.54
H 1.45 1.89 0.93
H 0.32 -0.53 2.10
H -0.01 1.11 2.66
H -1.83 0.16 1.11
H -1.13 1.69 0.59

21
product, +17 kcal/mol relative to the reactant
C -1.47 0.22 -1.77
C -0.40 0.35 -0.74
S -0.98 -3.16 0.30
C 0.88 0.05 -0.98
C 1.97 0.19 0.05
N 1.59 0.98 1.22
C 0.25 0.61 1.67
C -0.83 0.83 0.62
H -2.23 -0.50 -1.46
H -1.06 -0.10 -2.73
H -1.98 1.18 -1.92
H -0.27 -3.16 1.44
H -0.33 -2.09 -0.17
H 1.17 -0.33 -1.96
H 2.85 0.65 -0.40
H 2.29 -0.80 0.39
H 1.59 1.96 0.96
H 0.29 -0.44 1.95
H 0.03 1.17 2.58
H -1.74 0.30 0.91
H -1.10 1.89 0.56

Bond lengths, start to saddle to product (Å; atoms in order): C2–S3 1.84, 2.81, 3.71; C4–H13 1.09, 1.22, 2.59; S3–H13 2.89, 1.94, 1.34


CCS/C(=C/O)OC(C)CCl → C=C.CC(CCl)OC(=S)CO (loss of ethylene)

24
reactant, positions in Å
C -1.72 0.32 -2.65
C -0.88 -0.80 -2.09
S -1.24 -1.17 -0.34
C -0.80 0.34 0.41
C -1.73 1.14 0.95
O -1.47 2.29 1.60
O 0.50 0.82 0.40
C 1.55 0.05 1.00
C 2.14 -0.97 0.03
C 1.13 -0.61 2.29
Cl 0.70 0.60 3.53
H -1.46 0.52 -3.69
H -2.78 0.07 -2.61
H -1.57 1.24 -2.09
H -1.07 -1.74 -2.60
H 0.18 -0.58 -2.18
H -2.78 0.89 0.89
H -0.51 2.36 1.66
H 2.31 0.80 1.23
H 3.08 -1.35 0.44
H 1.46 -1.80 -0.14
H 2.35 -0.48 -0.92
H 0.26 -1.25 2.16
H 1.95 -1.20 2.69

24
transition state, 46 kcal/mol above the reactant
C -1.80 0.45 -2.36
C -1.36 -0.87 -2.29
S -1.08 -1.40 0.06
C -0.72 0.16 0.50
C -1.72 1.15 0.29
O -1.45 2.47 0.54
O 0.52 0.73 0.59
C 1.66 -0.00 1.08
C 2.28 -0.91 0.03
C 1.36 -0.75 2.36
Cl 0.73 0.35 3.62
H -1.12 1.20 -2.75
H -2.85 0.63 -2.55
H -1.77 0.92 -1.04
H -2.07 -1.68 -2.37
H -0.34 -1.11 -2.52
H -2.73 0.86 0.53
H -0.50 2.54 0.66
H 2.36 0.80 1.31
H 3.26 -1.23 0.38
H 1.66 -1.78 -0.16
H 2.41 -0.36 -0.90
H 0.62 -1.53 2.21
H 2.28 -1.18 2.74

24
product, +17 kcal/mol relative to the reactant
C -1.10 0.56 -3.45
C -0.68 -0.56 -2.88
S -1.37 -1.54 0.75
C -0.98 0.04 0.76
C -2.00 1.12 0.45
O -1.78 2.33 1.13
O 0.20 0.61 0.94
C 1.42 -0.11 1.25
C 1.90 -0.95 0.08
C 1.34 -0.90 2.54
Cl 0.83 0.12 3.90
H -0.42 1.25 -3.94
H -2.15 0.83 -3.46
H -1.97 1.26 -0.64
H -1.36 -1.25 -2.40
H 0.37 -0.83 -2.89
H -2.98 0.75 0.73
H -0.83 2.51 1.10
H 2.12 0.71 1.41
H 2.92 -1.29 0.29
H 1.27 -1.82 -0.08
H 1.92 -0.34 -0.82
H 0.64 -1.73 2.46
H 2.33 -1.28 2.77

Bond lengths, start to saddle to product (Å; atoms in order): C1–H14 1.09, 1.39, 3.03; C2–S3 1.82, 2.42, 3.83; C5–H14 3.04, 1.36, 1.10